Calculated reactions, lowest barriers found (gas phase, electronic energies; products apart; closed-shell steps only; from a machine-learned potential)

Reactant: C=CN(C)NC(=O)CN
Product: C/C=[N+](C)\N=C(/[O-])CN
Barrier: 37.4 ± 0.6 kcal/mol
Reaction energy: +6.5 ± 0.7 kcal/mol

Reactant: C=CN(C)NC(=O)CN
Product: C/N=C/COC(=N)CN
Barrier: 45.3 ± 0.7 kcal/mol
Reaction energy: -8.0 ± 0.6 kcal/mol

Reactant: C=CN(C)NC(=O)CN
Product: C/N=C\COC(=N)CN
Barrier: 50.4 ± 0.6 kcal/mol
Reaction energy: -5.3 ± 0.6 kcal/mol

Reactant: C=CN(C)NC(=O)CN
Product: C=CN(C)NC1(O)CN1
Barrier: 64.5 ± 0.6 kcal/mol
Reaction energy: +34.6 ± 0.6 kcal/mol

Reactant: C=CN(C)NC(=O)CN
Product: C=C=NC.N=C(O)CN
Barrier: 66.9 ± 0.6 kcal/mol
Reaction energy: +10.5 ± 0.6 kcal/mol

* * *

Reactant: S=C1C(Br)=C(Br)[C@@H]2C[C@H]12
Product: BrC1=CCC2SC2=C1Br
Barrier: 34.3 ± 0.6 kcal/mol
Reaction energy: +15.4 ± 0.7 kcal/mol

Reactant: S=C1C(Br)=C(Br)[C@@H]2C[C@H]12
Product: SC1=C2CC2C(Br)=C1Br
Barrier: 66.4 ± 0.6 kcal/mol
Reaction energy: +34.4 ± 0.6 kcal/mol

* * *

Reactant: BC(C)(N=C)C(=C)C
Product: C=C(C)C1(C)[BH2-][N+]1=C
Barrier: 1.3 ± 0.6 kcal/mol
Reaction energy: -10.2 ± 0.6 kcal/mol

* * *

Reactant: CNCCC(C)(C)C
Product: C=CC(C)(C)C.CN
Barrier: 70.4 ± 0.6 kcal/mol
Reaction energy: +17.6 ± 0.6 kcal/mol

Reactant: CNCCC(C)(C)C
Product: C=N.CCC(C)(C)C
Barrier: 87.6 ± 2.1 kcal/mol
Reaction energy: +14.2 ± 0.6 kcal/mol